Computed activation energies (electronic energies, gas phase; relative to separate molecules; closed-shell steps only; machine-learned potential)

Start: C#CN(O)CCOO

| product | barrier (kJ/mol) | kind |
|---|---|---|
| OC=C=NCCOO | 199 ± 9 | [1,3] shift of a group |
| C=C=[N+]([O-])CCOO | 223 ± 2 | [1,4] hydrogen shift |


Start: CO/C=C(\C=O)OC(O)CO

| product | barrier (kJ/mol) | kind |
|---|---|---|
| CO/C=C(/O)C=O.O=CCO | 210 ± 2 |  |
| C=C(O)O/C(C=O)=C/OC.O | 348 ± 2 | loss of water |


Start: CC1=NCC=N1.ClC1CC=NC1

| product | barrier (kJ/mol) | kind |
|---|---|---|
| CC1=NCCN1[C@H]1C[C@H](Cl)C=N1 | 178 ± 4 | addition |
| CC1=N[C@H](C2=NC[C@@H](Cl)C2)CN1 | 200 ± 4 | addition |
| CC1=NCCN1C1=NCC(Cl)C1 | 238 ± 4 | addition |